Calculated reaction energies (gas phase, electronic energies; products apart; ±0.03 eV)

Start: CCC(CC)(CSC)P(N)O
- CCC(CC)(CSC)P([NH3+])[O-]: energy change 0.59 eV
- CCC(CC)(CSC)P=N.O: energy change 1.79 eV
- CCC(CC)CSC.NP=O: energy change 0.20 eV